Calculated relative energies of isomers, kJ/mol (electronic energies, gas phase; best shapes found; ±3 kJ/mol)

C[C@H]1CCC[C@@]1(C)OCBr  0
CCC/C(C)=C(/C)OCBr  64
CC(OCBr)C1(C)CCC1  80
COC(C)C1(CBr)CCC1  93